Computed reactant, transition state and product (electronic energies, gas phase; ±3 kJ/mol)

C=C=C1CNOC(=O)C1 → C=C=C(C=N)CC(=O)O

16
reactant, positions in Å
C -1.169 -2.651 0.772
C -0.678 -1.503 0.383
C -0.191 -0.362 -0.027
C 0.711 -0.221 -1.237
N 1.036 1.171 -1.512
O 1.606 1.771 -0.336
C 0.835 1.735 0.793
O 1.222 2.298 1.774
C -0.447 0.944 0.685
H -0.631 -3.285 1.464
H -2.130 -2.994 0.413
H 1.651 -0.750 -1.089
H 0.240 -0.612 -2.137
H 0.188 1.700 -1.696
H -1.168 1.542 0.119
H -0.841 0.803 1.686

16
transition state, 232 kJ/mol above the reactant
C -1.693 -2.442 0.284
C -0.941 -1.378 0.180
C -0.193 -0.314 0.069
C 1.007 -0.226 -0.826
N 1.020 0.790 -1.749
O 0.966 2.456 -0.442
C 0.898 1.719 0.586
O 1.929 1.214 1.107
C -0.406 0.996 0.859
H -1.465 -3.213 1.007
H -2.560 -2.577 -0.349
H 1.862 0.124 -0.053
H 1.490 -1.131 -1.202
H 0.110 1.243 -1.814
H -1.260 1.555 0.484
H -0.532 0.771 1.914

16
product, -141 kJ/mol relative to the reactant
C -0.843 -2.519 1.002
C -0.556 -1.419 0.360
C -0.272 -0.325 -0.315
C 0.368 -0.443 -1.644
N 0.733 0.514 -2.401
O 0.810 3.002 0.453
C 0.682 1.826 0.635
O 1.636 1.113 1.264
C -0.563 1.047 0.234
H -0.134 -2.972 1.680
H -1.803 -3.001 0.871
H 1.391 0.180 1.262
H 0.538 -1.460 -1.990
H 0.537 1.427 -1.988
H -1.101 1.654 -0.493
H -1.188 0.961 1.124

Changing bonds at start, saddle and product (Å; atoms numbered as listed): C4-H12 1.09, 1.20, 3.14; N5-O6 1.44, 2.12, 3.79; O8-H12 4.20, 1.59, 0.96


COCCP(C)(C)=O → COCC=P(C)(C)O ([1,3] hydrogen shift)

21
reactant, positions in Å
C -0.889 0.210 -0.731
P -0.631 0.475 1.048
C -1.812 1.768 1.473
C 0.978 1.258 1.227
O -0.795 -0.766 1.833
C -0.210 -1.057 -1.208
O 1.187 -0.866 -1.130
C 1.887 -2.054 -1.422
H -0.543 1.071 -1.305
H -1.967 0.114 -0.880
H -1.660 2.053 2.514
H -2.821 1.373 1.366
H -1.695 2.645 0.837
H 1.740 0.559 0.891
H 1.132 1.495 2.279
H 1.042 2.171 0.636
H -0.511 -1.895 -0.571
H -0.498 -1.282 -2.242
H 1.642 -2.839 -0.702
H 1.655 -2.411 -2.429
H 2.948 -1.829 -1.360

21
transition state, 237 kJ/mol above the reactant
C -1.142 -0.122 -0.570
P -0.855 0.355 1.071
C -1.531 1.971 1.454
C 0.822 0.328 1.707
O -1.694 -0.786 1.715
C -0.097 -0.973 -1.218
O 1.070 -0.211 -1.535
C 2.039 -1.011 -2.170
H -1.566 0.640 -1.219
H -1.935 -0.938 0.526
H -1.602 2.090 2.533
H -2.531 2.033 1.026
H -0.908 2.759 1.037
H 1.278 -0.625 1.441
H 0.813 0.430 2.791
H 1.402 1.131 1.257
H 0.198 -1.806 -0.564
H -0.494 -1.414 -2.139
H 2.346 -1.847 -1.531
H 1.661 -1.420 -3.112
H 2.903 -0.384 -2.375

21
product, +154 kJ/mol relative to the reactant
C -0.910 0.082 -0.646
P -0.877 0.336 0.987
C -1.671 1.886 1.425
C 0.735 0.279 1.772
O -1.618 -0.773 1.926
C 0.052 -0.818 -1.325
O 1.275 -0.138 -1.641
C 2.160 -0.993 -2.322
H -1.525 0.750 -1.232
H -2.271 -1.231 1.387
H -1.850 1.923 2.497
H -2.625 1.950 0.905
H -1.044 2.722 1.123
H 1.241 -0.626 1.438
H 0.641 0.256 2.856
H 1.323 1.137 1.452
H 0.305 -1.691 -0.707
H -0.373 -1.209 -2.257
H 2.414 -1.871 -1.717
H 1.730 -1.342 -3.268
H 3.067 -0.432 -2.531

Changing bonds at start, saddle and product (Å; atoms numbered as listed): C1-H10 1.09, 1.58, 2.78; O5-H10 3.08, 1.22, 0.96


C=C(N/C=C\NC)/C(Br)=C/C → C/C=C(\Br)[C@]1(C)N[C@H]1/C=N/C

24
reactant, positions in Å
C -0.810 -1.020 2.116
C -0.348 0.081 1.498
N 1.002 0.418 1.445
C 1.570 0.971 0.261
C 2.114 0.190 -0.681
N 2.165 -1.196 -0.630
C 2.295 -1.895 -1.895
C -1.287 1.038 0.883
Br -1.075 2.842 1.448
C -2.241 0.688 0.018
C -3.276 1.562 -0.602
H -1.868 -1.161 2.264
H -0.130 -1.757 2.522
H 1.594 -0.252 1.914
H 1.599 2.047 0.177
H 2.614 0.640 -1.528
H 1.448 -1.585 -0.035
H 3.188 -1.543 -2.408
H 2.419 -2.959 -1.706
H 1.438 -1.753 -2.560
H -2.248 -0.362 -0.253
H -3.189 1.545 -1.688
H -3.192 2.590 -0.261
H -4.272 1.195 -0.354

24
transition state, 167 kJ/mol above the reactant
C -0.180 -1.148 1.092
C -0.039 0.260 1.145
N 1.203 0.801 1.547
C 1.521 1.026 0.158
C 1.879 0.034 -0.738
N 1.956 -1.251 -0.405
C 2.208 -2.179 -1.500
C -1.133 1.190 0.816
Br -0.909 2.968 1.439
C -2.235 0.845 0.138
C -3.395 1.707 -0.222
H -1.159 -1.549 0.869
H 0.322 -1.663 1.910
H 1.787 0.064 1.931
H 1.423 2.046 -0.181
H 2.021 0.342 -1.774
H 0.773 -1.437 0.240
H 3.281 -2.249 -1.684
H 1.855 -3.168 -1.218
H 1.715 -1.886 -2.432
H -2.274 -0.181 -0.207
H -3.465 1.810 -1.307
H -3.317 2.697 0.215
H -4.326 1.247 0.113

24
product, +3 kJ/mol relative to the reactant
C -0.530 -1.182 0.384
C -0.129 0.267 0.494
N 1.100 0.592 1.227
C 1.101 0.752 -0.225
C 1.913 -0.158 -1.057
N 2.555 -1.129 -0.549
C 3.334 -1.959 -1.446
C -1.261 1.224 0.693
Br -0.770 3.034 0.996
C -2.552 0.886 0.661
C -3.733 1.781 0.838
H -1.186 -1.351 -0.469
H -1.051 -1.492 1.289
H 1.595 -0.277 1.421
H 1.091 1.782 -0.562
H 1.950 0.061 -2.129
H 0.355 -1.801 0.266
H 4.375 -1.936 -1.132
H 2.993 -2.989 -1.366
H 3.267 -1.640 -2.492
H -2.767 -0.159 0.472
H -4.196 1.997 -0.126
H -3.458 2.725 1.299
H -4.485 1.293 1.456

Changing bonds at start, saddle and product (Å; atoms numbered as listed): N6-H17 1.01, 1.36, 2.44; C1-H17 3.17, 1.31, 1.09; C2-C4 2.45, 2.00, 1.51